Isomers by computed energy, kcal/mol (gas phase, no zero-point energy; best shapes found)

isomer,energy
CC(=O)CCC=C=O,0.0
CC1=C[C@@H]2C[C@]2(O)O1,13.7 ± 0.3
C=C1C[C@@H]2C[C@]2(O)O1,17.4 ± 0.3
CC(=O)CC1CC1=O,20.1 ± 0.3
C[C@@]1(O)C[C@@H]2C(=O)[C@@H]21,33.4 ± 0.3
CC(=O)CC1C=C1O,36.9 ± 0.3
C=C(C)OC1(O)C=C1,53.8 ± 0.3
C=C(C)OC1C=C1O,55.4 ± 0.3

isomer,energy
CC1=C(C)[Si](F)(C=O)SC1=O,0.0
CC1=C(C)[Si@@]2(O[C@H]2F)SC1=O,38.8 ± 0.8
C=C1C(=O)S[Si](OCF)=C1C,52.5 ± 0.8
C=C1C(C)=C(O)S[Si@]12O[C@H]2F,57.0 ± 0.8

isomer,energy
C[C@@H]1C[C@@H](S)OC1(C)C,0.0
CC(C)C(C)(C)OC=S,9.8 ± 0.7
CC(CC=S)C(C)(C)O,12.2 ± 0.6

isomer,energy
C=C1C=CC(Br)O1,0.0
O=C1C[C@@H]2[C@H](Br)[C@H]12,16.1 ± 2.1
Br[C@@H]1O[C][C@@H]2C[C@@H]21,54.9 ± 2.1
Br[C@@H]1OC2=C[C@@H]1C2,110.1 ± 2.1